Computed activation energies (electronic energies, gas phase; ±0.5 kcal/mol)

{"reactant": "NN=C=NC(=O)Cl", "reactions_kcal_mol": [{"product": "N/N=C(/Cl)N=C=O", "barrier": 24.3, "type": "[1,3] shift of a group"}, {"product": "[O-]/C(Cl)=N\\C1=N[NH2+]1", "barrier": 25.3, "type": "ring closure (ring of 3)"}, {"product": "N=N/C=N/C(=O)Cl", "barrier": 87.1, "type": "[1,3] hydrogen shift"}]}